Calculated reactions, lowest barriers found (electronic energies, gas phase; machine-learned potential)

O=C=C=NC1=C2[SiH2]C2C1

| product | barrier (kcal/mol) | reaction energy (kcal/mol) |
|---|---|---|
| O=C=C1N=C2CC=C2[SiH2]1 | 21.5 ± 2.1 | -76.0 ± 0.8 |
| C=C(N=C=C=O)C1=C[SiH2]1 | 30.5 ± 0.6 | -29.4 ± 0.7 |